Hydrogen shift: 10 computed examples (electronic energies, gas phase; closed-shell steps only; ±0.6 kcal/mol)

barrier in kcal/mol
CC1=NC(F)C=NS1 → CC1=NC(F)=C[N-][SH+]1: 40.4
OCB1CCOC1 → OC[B-]1=CC[OH+]C1: 57.9
F[C@@H]1BO[C@@H]1OCCl → FC1[BH2-]O/C1=[O+]/CCl: 59.5
CC[C@@H]1C(=S)C[C@H]1N → CC[C@H]1C(=[NH2+])C[C@@H]1[S-]: 59.8
CC(C)C1NCC(=O)N1 → CC(C)C1N=C([O-])C[NH2+]1: 63.8
CN1N=CSC1Cl → C[N+]1=C(Cl)SC[N-]1: 65.3
C=C1C=C(Cl)N(P)C1 → C=C1[CH-][N+](P)=C(Cl)C1: 69.0
CC[Si]1(C)NC(=O)CC1=O → CC[Si]1(C)[NH2+]C(=O)C=C1[O-]: 71.5
CC1OCCN1CF → CC1O[CH-]C[NH+]1CF: 87.2
CC[C@@H]1OC[C@@H]2C=CC[C@]12C → CC[C@@H]1[OH+]CC2=C[CH-]C[C@@]21C: 94.0